Loss of hydrogen, calculated (electronic energies, gas phase; products apart, ions in contact; closed-shell steps only; from a machine-learned potential)

reaction energy, barrier in kcal/mol
- [BH3-]/[NH+]=C/CC#N → BN=CCC#N.[H][H]: 8.9 ± 0.4, 46.9 ± 0.5
- C=[O+]CCCO → [H][H].[OH+]=C1CCOC1: 15.1 ± 0.2, 48.8 ± 0.2
- CNOC(S)=C=N → CNOC(=S)C#N.[H][H]: 0.0 ± 0.5, 48.8 ± 0.5
- NBC(O)O → NB1OC1O.[H][H]: 19.0 ± 0.4, 59.3 ± 0.3
- CO/C(N)=C(/C)F → C=C(F)C(=N)OC.[H][H]: 18.6 ± 0.5, 64.0 ± 0.5
- C[C@@H]([SiH3])[C@@H](N)CN → C[C@@H]([SiH3])[C@@H](N)C=N.[H][H]: 29.7 ± 0.5, 78.4 ± 0.5
- CC(C)(F)CN=C=N → CC(C)(F)/C=N/C#N.[H][H]: 30.6 ± 0.6, 79.7 ± 0.6
- C=CSC(O)O → C=CSC(=O)O.[H][H]: 4.9 ± 0.4, 81.5 ± 0.5
- C[NH2+]CN → C=[NH+]CN.[H][H]: 36.0 ± 0.3, 89.8 ± 0.3
- CC(C)(C)C(=O)OCO → CC(C)(C)C(=O)OC=O.[H][H]: 26.5 ± 0.4, 94.0 ± 0.4
- C[NH2+]CN → C[NH2+][C]N.[H][H]: 68.8 ± 0.3, 94.7 ± 0.3
- NCCOCCN → N/C=C\OCCN.[H][H]: 30.9 ± 0.5, 101.8 ± 0.5